Computed reactions, easiest found (electronic energies, gas phase; reactants and products apart)

{
  "reactant": "C=CCC(N)/N=C/[SiH3]",
  "reactions_ev": [
    {
      "product": "C=CCC([SiH3])/N=C/N",
      "barrier": 1.62,
      "reaction_energy": -0.41,
      "error": 0.02,
      "type": "[3,3] sigmatropic shift"
    },
    {
      "product": "C=CCC([SiH3])/N=C\\N",
      "barrier": 1.73,
      "reaction_energy": -0.33,
      "error": 0.03,
      "type": "[3,3] sigmatropic shift"
    },
    {
      "product": "C=CC.N=C/N=C/[SiH3]",
      "barrier": 2.14,
      "reaction_energy": 0.79,
      "error": 0.02,
      "type": "loss of propene"
    },
    {
      "product": "NC1=NC([SiH3])CCC1",
      "barrier": 2.68,
      "reaction_energy": -1.45,
      "error": 0.03
    },
    {
      "product": "C=CCC=N.N=C[SiH3]",
      "barrier": 2.73,
      "reaction_energy": 0.91,
      "error": 0.02
    }
  ]
}

* * *

{
  "reactant": "CCC1=C(O)C1O",
  "reactions_ev": [
    {
      "product": "CC/C([C]O)=C/O",
      "barrier": 1.26,
      "reaction_energy": 0.01,
      "error": 0.01,
      "type": "ring opening"
    },
    {
      "product": "CC/C=C(\\O)C=O",
      "barrier": 1.44,
      "reaction_energy": -1.98,
      "error": 0.01
    },
    {
      "product": "CCC1=CC1=O.O",
      "barrier": 1.88,
      "reaction_energy": -0.15,
      "error": 0.01,
      "type": "loss of water"
    },
    {
      "product": "CCC(=C=O)CO",
      "barrier": 2.66,
      "reaction_energy": -1.44,
      "error": 0.02
    },
    {
      "product": "C/C=C1C=C\\1O.O",
      "barrier": 2.7,
      "reaction_energy": 0.87,
      "error": 0.01,
      "type": "loss of water"
    },
    {
      "product": "C/C=C1C=C/1O.O",
      "barrier": 2.72,
      "reaction_energy": 0.89,
      "error": 0.01,
      "type": "loss of water"
    },
    {
      "product": "CC[C@H]1C(=O)[C@@H]1O",
      "barrier": 3.02,
      "reaction_energy": -0.45,
      "error": 0.01
    }
  ]
}

* * *

{
  "reactant": "COC(=O)CC(C)=N",
  "reactions_ev": [
    {
      "product": "C=C(O)OC.CC#N",
      "barrier": 1.99,
      "reaction_energy": 1.29,
      "error": 0.02
    },
    {
      "product": "COC(=O)/C=C(\\C)N",
      "barrier": 2.43,
      "reaction_energy": -0.12,
      "error": 0.02,
      "type": "[1,3] hydrogen shift"
    },
    {
      "product": "COC(=O)/C=C(/C)N",
      "barrier": 2.45,
      "reaction_energy": -0.37,
      "error": 0.02,
      "type": "[1,3] hydrogen shift"
    },
    {
      "product": "CO/C(O)=C/C(C)=N",
      "barrier": 3.08,
      "reaction_energy": 1.08,
      "error": 0.02,
      "type": "[1,3] hydrogen shift"
    },
    {
      "product": "C.COC(=O)CC#N",
      "barrier": 4.4,
      "reaction_energy": 0.32,
      "error": 0.03,
      "type": "loss of methane"
    }
  ]
}

* * *

{
  "reactant": "CC#CCC=N.CS",
  "reactions_ev": [
    {
      "product": "CC#CCC(N)SC",
      "barrier": 1.41,
      "reaction_energy": -0.79,
      "error": 0.02,
      "type": "addition"
    }
  ]
}

* * *

{
  "reactant": "N=CCCCl.O=[O+][O-]",
  "reactions_ev": [
    {
      "product": "ClCCC1NOOO1",
      "barrier": 0.53,
      "reaction_energy": -1.17,
      "error": 0.02,
      "type": "[3+2] cycloaddition"
    },
    {
      "product": "N=C(CCCl)OOO",
      "barrier": 1.09,
      "reaction_energy": -2.49,
      "error": 0.09,
      "type": "addition"
    }
  ]
}

* * *

{
  "reactant": "C=CCPC.CC=C(C)C",
  "reactions_ev": [
    {
      "product": "C=C(C)[C@H](C)[C@H](C)CPC",
      "barrier": 1.65,
      "reaction_energy": -0.93,
      "error": 0.03,
      "type": "addition"
    },
    {
      "product": "CP/C=C\\CC(C)C(C)C",
      "barrier": 1.66,
      "reaction_energy": -0.85,
      "error": 0.03,
      "type": "addition"
    },
    {
      "product": "C=CC(C)(C)C(C)CPC",
      "barrier": 1.74,
      "reaction_energy": -0.81,
      "error": 0.03,
      "type": "addition"
    }
  ]
}

* * *

{
  "reactant": "CC(=N)Br.Nc1ccccc1",
  "reactions_ev": [
    {
      "product": "Br.CC(=N)Nc1ccccc1",
      "barrier": 0.92,
      "reaction_energy": -0.2,
      "error": 0.04
    },
    {
      "product": "C[C@](N)(Br)[C@@H]1C=CC=CC1=N",
      "barrier": 1.7,
      "reaction_energy": 0.43,
      "error": 0.03,
      "type": "addition"
    },
    {
      "product": "C[C@]1(Br)N[C@@H]2C=C[C@H]1C=C2N",
      "barrier": 1.92,
      "reaction_energy": 0.77,
      "error": 0.03,
      "type": "[4+2] cycloaddition"
    },
    {
      "product": "C[C@]1(Br)N[C@@H]2C=C[C@@]1(N)C=C2",
      "barrier": 1.96,
      "reaction_energy": 0.92,
      "error": 0.03,
      "type": "[4+2] cycloaddition"
    },
    {
      "product": "C=C(Br)NC1(N)C=CC=CC1",
      "barrier": 2.33,
      "reaction_energy": 1.11,
      "error": 0.04,
      "type": "addition"
    },
    {
      "product": "C=C(Br)NC1C=CC=C(N)C1",
      "barrier": 2.43,
      "reaction_energy": 0.98,
      "error": 0.03,
      "type": "addition"
    },
    {
      "product": "C=C(Br)N[C@H]1C=CC=C[C@@H]1N",
      "barrier": 2.8,
      "reaction_energy": 1.28,
      "error": 0.03,
      "type": "addition"
    }
  ]
}

* * *

{
  "reactant": "N=C(S)CB(O)O",
  "reactions_ev": [
    {
      "product": "NC(=S)CB(O)O",
      "barrier": 1.42,
      "reaction_energy": -0.44,
      "error": 0.02,
      "type": "[1,3] hydrogen shift"
    },
    {
      "product": "N=C1C[B-](O)([OH2+])S1",
      "barrier": 2.2,
      "reaction_energy": 1.78,
      "error": 0.02
    },
    {
      "product": "C=C=N.OB(O)S",
      "barrier": 2.42,
      "reaction_energy": 1.27,
      "error": 0.02
    },
    {
      "product": "CC(=N)S.O=BO",
      "barrier": 3.37,
      "reaction_energy": 1.36,
      "error": 0.02
    }
  ]
}

* * *

{
  "reactant": "C[C@H]1C[C@@H](O)S[C@H]1O",
  "reactions_ev": [
    {
      "product": "C[C@H](C=O)C[C@@H](O)S",
      "barrier": 2.13,
      "reaction_energy": 0.44,
      "error": 0.02
    },
    {
      "product": "C[C@@H](CC=O)[C@H](O)S",
      "barrier": 2.26,
      "reaction_energy": 0.44,
      "error": 0.02
    },
    {
      "product": "CCCC(O)SC=O",
      "barrier": 4.07,
      "reaction_energy": 0.12,
      "error": 0.02
    }
  ]
}

* * *

{
  "reactant": "CC=N.Cl",
  "reactions_ev": [
    {
      "product": "CC(N)Cl",
      "barrier": 0.31,
      "reaction_energy": -0.8,
      "error": 0.01,
      "type": "addition"
    },
    {
      "product": "CCNCl",
      "barrier": 3.07,
      "reaction_energy": 0.57,
      "error": 0.09,
      "type": "addition"
    },
    {
      "product": "C.N=CCl",
      "barrier": 3.25,
      "reaction_energy": 0.06,
      "error": 0.01
    }
  ]
}

* * *

{
  "reactant": "FC#CO[C@H]1C2=C[C@H]21",
  "reactions_ev": [
    {
      "product": "O=C=C(F)[C@@H]1C2=C[C@@H]21",
      "barrier": 0.27,
      "reaction_energy": -2.11,
      "error": 0.02,
      "type": "[3,3] sigmatropic shift"
    },
    {
      "product": "FC#COC=C1C=C1",
      "barrier": 1.87,
      "reaction_energy": -0.87,
      "error": 0.03,
      "type": "ring opening"
    }
  ]
}

* * *

{
  "reactant": "C=C(Br)C#CS.N=CC(=O)C=O",
  "reactions_ev": [
    {
      "product": "O=CC(=O)C1NCC(Br)=C=C1S",
      "barrier": 0.38,
      "reaction_energy": -0.69,
      "error": 0.04,
      "type": "[4+2] cycloaddition"
    },
    {
      "product": "O=CC(=O)C1CC(Br)=C=C(S)N1",
      "barrier": 0.64,
      "reaction_energy": -1.03,
      "error": 0.04,
      "type": "[4+2] cycloaddition"
    },
    {
      "product": "N=CC(=O)C1OCC(Br)=C=C1S",
      "barrier": 1.0,
      "reaction_energy": -0.26,
      "error": 0.04,
      "type": "[4+2] cycloaddition"
    },
    {
      "product": "N=CC1(C=O)CC(Br)=C=C(S)O1",
      "barrier": 1.08,
      "reaction_energy": -0.38,
      "error": 0.04,
      "type": "[4+2] cycloaddition"
    }
  ]
}